Calculated reactions and barriers (gas phase, no zero-point energy; products apart; ±0.7 kcal/mol)

CSC(F)(Br)C(C(C)=[CH2:1])=[S:2]>>CSC(F)(Br)C1=C(C)[CH2:1][S:2]1
formed C1-S2
activation energy 26.9 kcal/mol; energy change -2.7 kcal/mol

C=C(C)C(=S)[C:1](Br)([F:2])[S:3][CH3:4]>>C=C(C)C(=S)[C:1](Br)=[S:3].[F:2][CH3:4]
broken C1-F2, S3-C4; formed F2-C4
activation energy 83.1 kcal/mol; energy change +15.7 kcal/mol